Computed reactions, easiest found (electronic energies, gas phase; reactants and products apart; closed-shell steps only)

Reactant: CNC(C)(O)C(C)(C)F
Product: CC(=O)C(C)(C)F.CN
Barrier: 1.66 ± 0.03 eV
Reaction energy: 0.51 ± 0.03 eV

Reactant: CNC(C)(O)C(C)(C)F
Product: C=C(NC)C(C)(C)F.O
Barrier: 2.48 ± 0.03 eV
Reaction energy: 0.63 ± 0.03 eV

Reactant: CNC(C)(O)C(C)(C)F
Product: C=C(C)C(C)(O)NC.F
Barrier: 2.59 ± 0.03 eV
Reaction energy: 0.83 ± 0.03 eV

Reactant: CNC(C)(O)C(C)(C)F
Product: C.CNC(=O)C(C)(C)F
Barrier: 3.23 ± 0.03 eV
Reaction energy: -0.32 ± 0.03 eV

Reactant: CNC(C)(O)C(C)(C)F
Product: CC(C)F.CNC(C)=O
Barrier: 3.32 ± 0.03 eV
Reaction energy: -0.07 ± 0.03 eV

Reactant: CNC(C)(O)C(C)(C)F
Product: CC(=N)C(C)(C)F.CO
Barrier: 4.25 ± 0.03 eV
Reaction energy: 0.86 ± 0.03 eV

Reactant: CNC(C)(O)C(C)(C)F
Product: C.C/N=C(\O)C(C)(C)F
Barrier: 4.26 ± 0.03 eV
Reaction energy: 0.57 ± 0.03 eV

Reactant: CS[C@@]1([C@H](O)[SiH3])CC[C@H]1N
Product: CS[C@]1([C@H](O)[SiH3])C=CC1.N
Barrier: 3.27 ± 0.03 eV
Reaction energy: 0.98 ± 0.03 eV

Reactant: CS[C@@]1([C@H](O)[SiH3])CC[C@H]1N
Product: CS[C@H](CCC=N)[C@H](O)[SiH3]
Barrier: 3.71 ± 0.03 eV
Reaction energy: -0.10 ± 0.03 eV

Reactant: CS[C@@]1([C@H](O)[SiH3])CC[C@H]1N
Product: CS[C@H]1CC[C@H]1N.O=C[SiH3]
Barrier: 4.05 ± 0.03 eV
Reaction energy: 1.06 ± 0.03 eV

Reactant: CC1=C(C)C(Cl)CC1
Product: CC1=CCCC1(C)Cl
Barrier: 1.71 ± 0.02 eV
Reaction energy: 0.02 ± 0.02 eV

Reactant: CC1=C(C)C(Cl)CC1
Product: C/C=C(C)\C(C)=C\Cl
Barrier: 4.05 ± 0.02 eV
Reaction energy: 0.89 ± 0.02 eV

Reactant: CC1=C(C)C(Cl)CC1
Product: C=C(C)/C(C)=C(\C)Cl
Barrier: 4.28 ± 0.02 eV
Reaction energy: 0.85 ± 0.02 eV

Reactant: C=C1CCC1P
Product: C=CCCC=P
Barrier: 2.44 ± 0.09 eV
Reaction energy: -0.16 ± 0.02 eV

Reactant: C=C1CCC1P
Product: C#CCCCP
Barrier: 3.25 ± 0.09 eV
Reaction energy: 0.36 ± 0.02 eV

Reactant: C=C[B-]1(C)[NH2+]O1
Product: C=C[B-]1(C)N[OH+]1
Barrier: 1.86 ± 0.02 eV
Reaction energy: 0.72 ± 0.02 eV

Reactant: C=C[B-]1(C)[NH2+]O1
Product: C=COB(C)N
Barrier: 2.21 ± 0.09 eV
Reaction energy: -3.07 ± 0.02 eV

Reactant: C=C[B-]1(C)[NH2+]O1
Product: CB1ONC1C
Barrier: 2.39 ± 0.02 eV
Reaction energy: -0.13 ± 0.02 eV

Reactant: CC(=C=N)CO.Cc1nnoc1N
Product: CC(C#N)CO.Cc1n[nH]oc1=N
Barrier: 1.88 ± 0.04 eV
Reaction energy: -0.48 ± 0.04 eV